Calculated barriers (electronic energies, gas phase; relative to separate molecules; ±0.6 kcal/mol)

reaction, barrier (kcal/mol)
OC1CN=C(CF)O1 >> O=CCNC(=O)CF  42.4
OC1CN=C(CF)O1 >> O=CC/N=C(\O)CF  50.6
OC1CN=C(CF)O1 >> O=C(CF)/N=C\CO  61.5
OC1CN=C(CF)O1 >> FCc1ncco1.O  67.9
OC1CN=C(CF)O1 >> OC1CN/C(=C/F)O1  76.2
C=C(C)N/C(C)=C/CC=N >> C=C(C)NC(=C)[C@H]1C[C@H]1N  44.2
C=C(C)N/C(C)=C/CC=N >> C#N.C=CC(C)NC(=C)C  48.2
C=C(C)N/C(C)=C/CC=N >> CC(C)=N/C(C)=C/CC=N  61.8
C=C(C)N/C(C)=C/CC=N >> C=C(C)NC(=C)/C=C\CN  64.6
O=NC1=C(F)SN1.OC(Cl)=C=S >> O=C(Cl)C(=S)[NH+]([O-])C1=C(F)SN1  9.5
C/C(N)=N/C(C)N >> C/C=N\C(C)=N.N  31.8
C/C(N)=N/C(C)N >> C.CC(=N)/N=C/N  56.7
C/C(N)=N/C(C)N >> CC(=N)N.CC=N  58.4
C/C(N)=N/C(C)N >> C=C(N)NC(C)N  65.0